Computed activation energies (electronic energies, gas phase; closed-shell steps only)

{"reactant": "C=C1PCCC1(N)OC", "reactions_kj_mol": [{"product": "C=O.CC1=C(N)CCP1", "barrier": 179, "error": 3, "type": "loss of formaldehyde"}, {"product": "C=C1PCCC1=N.CO", "barrier": 212, "error": 3, "type": "loss of methanol"}, {"product": "CO[C@@]1(N)CCP2C[C@@H]21", "barrier": 216, "error": 9}, {"product": "COCC1=C(N)CCP1", "barrier": 241, "error": 3, "type": "[1,3] shift of a group"}, {"product": "C=CC(N)(OC)C(C)=P", "barrier": 357, "error": 3}]}
{"reactant": "C=C(C)C1CCC(Cl)=N1", "reactions_kj_mol": [{"product": "C[C@@]12C[C@@]3(Cl)CC[C@@H]1N32", "barrier": 259, "error": 3}, {"product": "C=C1C[C@@]2(Cl)CC[C@@H]1N2", "barrier": 272, "error": 9}, {"product": "C#CC.ClC1CCC=N1", "barrier": 318, "error": 3}, {"product": "C=C=C.ClC1CCC=N1", "barrier": 318, "error": 3}, {"product": "C=C(Cl)/N=C(\\C)C(=C)C", "barrier": 394, "error": 9}]}
{"reactant": "OB(O)[C@H]1CC[C@H](S)CC1", "reactions_kj_mol": [{"product": "OB(O)C1CC=CCC1.S", "barrier": 305, "error": 3, "type": "loss of hydrogen sulfide"}]}
{"reactant": "CN1NC1(N)C(C)(F)F", "reactions_kj_mol": [{"product": "C[N-]NC(=[NH2+])C(C)(F)F", "barrier": 225, "error": 9, "type": "ring opening"}, {"product": "C=NC(N)(N)C(C)(F)F", "barrier": 252, "error": 9}, {"product": "CN(N)C(=N)C(C)(F)F", "barrier": 253, "error": 3}, {"product": "CN1N=C1C(C)(F)F.N", "barrier": 254, "error": 3, "type": "loss of ammonia"}, {"product": "C=C(F)C1(N)NN1C.F", "barrier": 313, "error": 3, "type": "loss of hydrogen fluoride"}]}